Calculated reactions, lowest barriers found (gas phase, electronic energies; reactants and products apart; closed-shell steps only; machine-learned potential)

reaction, barrier, reaction energy (kcal/mol)
C=C=CC(C)=O.CN >> C[NH2+]C/[C-]=C\C(C)=O  40.1 ± 0.6  37.3 ± 0.6
C[C@]1(C(=S)CO)CC[C@H](F)O1 >> C[C@@]1(CCC(=O)F)S[C@H]1CO  53.2 ± 0.8  -6.6 ± 0.8
C[C@]1(C(=S)CO)CC[C@H](F)O1 >> CC1(C(=S)CO)CC=CO1.F  60.4 ± 0.8  20.3 ± 0.8
C[C@]1(C(=S)CO)CC[C@H](F)O1 >> C=C(CCC(O)F)C(=S)CO  66.2 ± 0.8  11.2 ± 0.8
C[C@]1(C(=S)CO)CC[C@H](F)O1 >> C[C@]12CC[C@](F)(O1)[C@@]2(S)CO  72.2 ± 2.1  17.0 ± 0.8
C[C@]1(C(=S)CO)CC[C@H](F)O1 >> CC(O)(C/C=C\F)C(=S)CO  98.2 ± 0.8  20.1 ± 0.8
C[C@]1(C(=S)CO)CC[C@H](F)O1 >> C=O.C[C@]1(C=S)CC[C@H](F)O1  100.4 ± 0.8  24.8 ± 0.8
C=C=CS.Oc1ccccc1 >> C=C1[C@@H]2C=C[C@@](O)(C=C2)[C@H]1S  31.4 ± 0.9  -12.3 ± 0.8
C=C=CS.Oc1ccccc1 >> C=C1[C@H]2C=C[C@H](C=C2O)[C@@H]1S  32.6 ± 0.9  -12.1 ± 0.8
C=C=CS.Oc1ccccc1 >> O[C@@]12C=C[C@@H](C=C1)C/C2=C/S  37.3 ± 0.9  -7.3 ± 0.8
C=C=CS.Oc1ccccc1 >> C=C(C=S)C1C=C(O)C=CC1  38.3 ± 0.8  -9.0 ± 0.8
C=C=CS.Oc1ccccc1 >> C=C(C=S)C1CC=CC=C1O  39.2 ± 0.8  -10.1 ± 0.8
C=C=CS.Oc1ccccc1 >> C=C(C=S)[C@H]1C=CC=C[C@@H]1O  45.4 ± 0.8  -4.8 ± 0.8
COC(=N)CN.NC1N=N1 >> CO.N=C(CN)NC1N=N1  50.7 ± 0.7  0.9 ± 0.7
C=C=CC(F)F.CP(C)C >> CP(C)C[C@H]1C[C@@H]1C(F)F  74.7 ± 0.7  -30.4 ± 0.7
C#CCC=C=C.C=C/C=C/OC >> C=C=CCC1=CC(OC)C=CC1  26.3 ± 0.5  -55.9 ± 0.5
C#CCC=C=C.C=C/C=C/OC >> C=C=CCC(=C)CC=C=COC  43.8 ± 0.5  -21.1 ± 0.5